Calculated reactions, lowest barriers found (gas phase, no zero-point energy; relative to separate molecules; products apart, ions in contact; machine-learned potential)

reaction, barrier, reaction energy (kcal/mol)
C[C@H]1N=N[C@H](F)C[C@@H]1OF>>CC=[N+]=NC(F)CC=O.[F-]  31.9 ± 2.2  -18.0 ± 0.8
C[C@H]1N=N[C@H](F)C[C@@H]1OF>>CC#[N+][N-]C(F)CC=O.F  37.8 ± 2.2  -42.5 ± 0.7
C[C@H]1N=N[C@H](F)C[C@@H]1OF>>C[C@H]1N=N[C@H](F)C[C@H](F)O1  41.3 ± 0.7  -73.9 ± 0.7
C[C@H]1N=N[C@H](F)C[C@@H]1OF>>C[C@H]1N=N[C@H](F)CC1=O.F  41.5 ± 0.7  -75.7 ± 0.7
C[C@H]1N=N[C@H](F)C[C@@H]1OF>>C[C@H]1N=N[C@H](F)CO[C@@H]1F  48.9 ± 0.7  -65.7 ± 0.7
C[C@H]1N=N[C@H](F)C[C@@H]1OF>>CC1=NN=CCC1OF.F  59.9 ± 0.7  2.7 ± 0.7
C[C@H]1N=N[C@H](F)C[C@@H]1OF>>C[C@H](C=O)/N=N\[C@H](F)CF  61.4 ± 2.2  -56.0 ± 0.7
C=C=C=C(C)C(O)=S>>C=C=C=C(C)C(=O)S  29.3 ± 0.6  -2.4 ± 0.6
C=C=C=C(C)C(O)=S>>C=CC#CC.O=C=S  38.3 ± 0.6  -15.0 ± 0.6
C=C=C=C(C)C(O)=S>>CC#CC1(C)SC1=O  59.1 ± 0.6  -1.5 ± 0.6
BrCOc1ccccc1.C=COC>>CO[C@H]1C[C@H]2C=C[C@@H]1C(OCBr)=C2  37.2 ± 0.9  2.6 ± 0.9
BrCOc1ccccc1.C=COC>>CO[C@H]1C[C@@H]2C=C[C@H]1C=C2OCBr  37.8 ± 0.9  2.8 ± 0.9
BrCOc1ccccc1.C=COC>>CO[C@H]1C[C@@]2(OCBr)C=C[C@@H]1C=C2  44.5 ± 0.9  5.7 ± 0.9
C=C(C)CBr.C=C/C=C/OC>>CO[C@H]1C=CCC[C@@]1(C)CBr  23.2 ± 0.8  -39.1 ± 0.8
C=C(C)CBr.C=C/C=C/OC>>CO[C@H]1C=CCC[C@]1(C)CBr  24.1 ± 0.8  -38.2 ± 0.8
BO.C#CCCBr>>OB/C=C/CCBr  15.9 ± 0.5  -49.6 ± 0.5
BO.C#CCCBr>>OBC#CCCBr.[H][H]  37.1 ± 0.5  -8.5 ± 0.5
BO.C#CCCBr>>C#CCC(Br)BO.[H][H]  43.3 ± 0.5  1.5 ± 0.5
BO.C#CCCBr>>BO/C=C/CCBr  59.0 ± 0.5  -26.9 ± 0.5
C=[N+](C)[O-].ClCBr>>C=[N+](C)OCCl.[Br-]  32.7 ± 0.6  12.0 ± 0.5
C=[N+](C)[O-].ClCBr>>CN(CBr)OCCl  34.8 ± 0.6  -21.3 ± 0.5
C=[N+](C)[O-].ClCBr>>CN(CCl)OCBr  41.9 ± 0.5  -20.7 ± 0.5